Calculated barriers (electronic energies, gas phase; relative to separate molecules; closed-shell steps only)

From C=CC(=C)OC.CS(=O)CC(=O)F
→ C=C=C(CC(O)(F)CS(C)=O)OC: activation energy 34 ± 1 kcal/mol  (addition)

From CCC(=C(C)C)C(C)=C(C)C
→ C.C=C(C)C(=C)C(C)=C(C)C: activation energy 81 ± 2 kcal/mol  (loss of methane)
→ C.C=C=C(C)C(CC)=C(C)C: activation energy 109 ± 2 kcal/mol  (loss of methane)

From C=C1CC(F)(C2CSC2)CO1
→ C=C1C=C(C2CSC2)CO1.F: activation energy 57 ± 1 kcal/mol  (loss of hydrogen fluoride)
→ C=C1CC(=C2CSC2)CO1.F: activation energy 62 ± 1 kcal/mol  (loss of hydrogen fluoride)
→ C=C1CC(C2CSC2)=CO1.F: activation energy 63 ± 1 kcal/mol  (loss of hydrogen fluoride)
→ C=C=CC(F)(CO)C1CSC1: activation energy 85 ± 1 kcal/mol
→ C#CCC(F)(CO)C1CSC1: activation energy 86 ± 1 kcal/mol